Calculated reaction path (electronic energies, gas phase; from a machine-learned potential, ±0.6 kcal/mol)

ClCC1=NOCC1 → ClCC1=CC[OH+][N-]1 (hydrogen shift)

13
reactant, positions in Å
C 0.775 -1.603 0.226
O 1.802 -0.849 -0.459
N 1.386 0.478 -0.543
C 0.144 0.554 -0.246
C -0.487 -0.769 0.079
C -0.549 1.862 -0.304
Cl -1.173 2.313 1.315
H 1.068 -1.702 1.273
H 0.730 -2.582 -0.239
H -1.084 -0.730 0.986
H -1.125 -1.092 -0.746
H -1.413 1.826 -0.960
H 0.136 2.638 -0.624

13
transition state, 73 kcal/mol above the reactant
C 0.671 -1.552 0.351
O 1.389 -1.018 -0.834
N 1.239 0.469 -0.666
C 0.007 0.518 -0.205
C -0.563 -0.760 0.041
C -0.619 1.861 -0.092
Cl -1.146 2.188 1.582
H 1.254 -1.257 1.227
H 0.620 -2.629 0.222
H -1.523 -0.892 0.513
H 0.299 -1.137 -1.282
H -1.504 1.920 -0.718
H 0.088 2.633 -0.376

13
product, 60 kcal/mol relative to the reactant
C 0.602 -1.608 0.280
O 1.440 -0.997 -0.784
N 1.127 0.582 -0.761
C -0.058 0.539 -0.117
C -0.518 -0.638 0.384
C -0.727 1.879 -0.089
Cl -1.304 2.310 1.542
H 1.276 -1.640 1.140
H 0.365 -2.619 -0.045
H -1.396 -0.771 0.990
H 1.032 -1.221 -1.635
H -1.594 1.883 -0.741
H -0.032 2.649 -0.404

Changing bonds at start, saddle and product (Å; atoms numbered as listed): C5–H11 1.09, 1.62, 2.61; O2–H11 2.95, 1.18, 0.97


CC1C(N)=C1NC(=S)Cl → C/C=C(\[C]N)NC(=S)Cl (ring opening)

16
reactant, positions in Å
C 1.902 0.319 1.305
C 1.236 -0.277 0.083
C -0.113 -0.938 0.159
N -0.738 -2.113 0.445
C -0.078 0.220 -0.426
N -0.690 1.170 -1.219
C -1.998 1.150 -1.521
S -3.100 0.052 -1.044
Cl -2.406 2.517 -2.536
H 2.577 1.128 1.027
H 1.151 0.717 1.987
H 2.489 -0.432 1.836
H 1.946 -0.685 -0.644
H -1.742 -2.056 0.359
H -0.423 -2.574 1.279
H -0.137 1.940 -1.559

16
transition state, 22 kcal/mol above the reactant
C 2.304 0.209 0.978
C 1.302 -0.022 -0.109
C -0.343 -0.653 0.869
N -1.248 -1.588 1.068
C -0.081 0.270 -0.061
N -0.768 1.046 -1.027
C -1.938 0.775 -1.626
S -2.881 -0.546 -1.503
Cl -2.388 2.102 -2.683
H 3.017 0.982 0.671
H 1.803 0.520 1.890
H 2.881 -0.689 1.191
H 1.717 -0.253 -1.093
H -2.000 -1.732 0.404
H -1.187 -2.182 1.874
H -0.311 1.899 -1.310

16
product, 1 kcal/mol relative to the reactant
C 2.425 -0.593 0.651
C 1.391 -0.022 -0.253
C -0.416 -0.141 1.403
N -1.703 0.077 1.506
C 0.104 0.187 0.070
N -0.741 0.792 -0.937
C -1.578 0.094 -1.721
S -1.841 -1.507 -1.710
Cl -2.420 1.182 -2.821
H 3.278 0.083 0.717
H 2.018 -0.774 1.640
H 2.794 -1.531 0.233
H 1.699 0.232 -1.263
H -2.300 0.393 0.746
H -2.166 -0.118 2.377
H -0.667 1.783 -1.106

Changing bonds at start, saddle and product (Å; atoms numbered as listed): C2–C3 1.50, 2.01, 2.45


CCC1CNC(C)=C1C → C=C.CC1=CCNC1C (loss of ethylene)

24
reactant, positions in Å
C 1.076 1.861 -0.858
C -0.446 1.816 -0.865
C -1.031 0.417 -0.634
C -0.576 -0.618 -1.678
N 0.527 -1.336 -1.021
C 0.314 -1.197 0.370
C 1.117 -2.058 1.279
C -0.553 -0.215 0.655
C -0.926 0.335 1.989
H 1.471 1.521 0.099
H 1.434 2.875 -1.033
H 1.496 1.214 -1.628
H -0.821 2.191 -1.820
H -0.834 2.491 -0.099
H -2.121 0.509 -0.644
H -1.398 -1.301 -1.910
H -0.239 -0.153 -2.605
H 0.618 -2.297 -1.317
H 2.182 -1.897 1.108
H 0.898 -1.848 2.322
H 0.913 -3.115 1.095
H -0.566 1.359 2.113
H -2.010 0.363 2.112
H -0.513 -0.260 2.803

24
transition state, 67 kcal/mol above the reactant
C 1.100 1.688 -0.590
C -0.228 1.905 -0.977
C -1.370 0.099 -0.602
C -0.826 -0.785 -1.705
N 0.466 -1.235 -1.151
C 0.507 -0.796 0.229
C 1.424 -1.561 1.137
C -0.765 -0.268 0.584
C -1.036 0.363 1.905
H 1.043 0.409 0.071
H 1.494 2.251 0.247
H 1.824 1.416 -1.348
H -0.496 1.837 -2.021
H -0.846 2.567 -0.384
H -2.357 0.535 -0.665
H -1.501 -1.625 -1.900
H -0.682 -0.253 -2.646
H 0.576 -2.237 -1.208
H 2.437 -1.564 0.739
H 1.449 -1.109 2.128
H 1.095 -2.597 1.243
H -0.391 1.239 2.037
H -2.070 0.698 1.977
H -0.837 -0.317 2.733

24
product, 30 kcal/mol relative to the reactant
C 1.357 2.766 -0.725
C 0.037 2.759 -0.893
C -1.562 -0.484 -0.561
C -0.807 -1.047 -1.735
N 0.479 -1.499 -1.172
C 0.616 -0.887 0.163
C 1.197 -1.868 1.164
C -0.767 -0.378 0.504
C -1.077 0.230 1.828
H 1.287 -0.022 0.095
H 1.819 3.298 0.094
H 2.012 2.236 -1.403
H -0.424 2.227 -1.713
H -0.622 3.283 -0.214
H -2.586 -0.142 -0.613
H -1.321 -1.870 -2.231
H -0.639 -0.273 -2.490
H 0.424 -2.500 -1.040
H 2.154 -2.247 0.809
H 1.363 -1.391 2.130
H 0.519 -2.711 1.310
H -0.410 1.073 2.020
H -2.104 0.591 1.868
H -0.933 -0.486 2.639

Bond lengths, start to saddle to product (Å; atoms in order): C1–H10 1.09, 1.44, 2.91; C2–C3 1.53, 2.17, 3.63; C6–H10 2.97, 1.33, 1.10